Calculated reaction path (gas phase, electronic energies; machine-learned potential, ±2 kJ/mol)

C=C=C(C)[C@@H]1CC[C@H]1OC → C=C/C(C)=C\C(C=C)OC

Start (Å)
C -0.373 -1.510 -2.617
C 0.338 -1.037 -1.626
C 1.053 -0.574 -0.631
C 2.537 -0.822 -0.550
C 0.458 0.208 0.507
C 0.281 -0.638 1.804
C -1.227 -0.748 1.486
C -1.080 0.399 0.479
O -1.489 1.606 1.081
C -1.325 2.704 0.212
H -0.829 -2.490 -2.562
H -0.525 -0.936 -3.522
H 2.788 -1.307 0.395
H 2.881 -1.450 -1.366
H 3.077 0.125 -0.583
H 1.020 1.134 0.642
H 0.846 -1.568 1.847
H 0.475 -0.055 2.699
H -1.479 -1.683 0.992
H -1.926 -0.556 2.294
H -1.562 0.282 -0.496
H -1.660 3.589 0.744
H -0.279 2.836 -0.079
H -1.925 2.575 -0.693

Saddle point (Å), 238 kJ/mol above the start
C -0.462 -2.061 -2.185
C 0.212 -1.451 -1.237
C 1.098 -0.458 -0.822
C 2.561 -0.595 -1.155
C 0.626 0.541 -0.015
C -0.327 -0.773 2.506
C -1.042 -0.757 1.250
C -0.796 0.536 0.453
O -1.093 1.648 1.272
C -1.221 2.836 0.523
H -1.056 -2.944 -1.988
H -0.452 -1.694 -3.209
H 2.979 -1.485 -0.686
H 2.707 -0.689 -2.230
H 3.113 0.272 -0.798
H 1.288 1.317 0.350
H -0.588 -1.477 3.282
H 0.535 -0.142 2.657
H -0.644 -1.543 0.526
H -2.102 -0.989 1.365
H -1.478 0.527 -0.408
H -1.473 3.629 1.220
H -0.292 3.093 0.007
H -2.017 2.743 -0.223

Product (Å), -64 kJ/mol from the start
C 0.696 -2.197 -2.127
C 0.188 -1.341 -1.229
C 0.941 -0.257 -0.599
C 2.382 -0.089 -0.987
C 0.386 0.556 0.316
C -0.367 -1.209 2.524
C -1.193 -0.257 2.095
C -1.027 0.527 0.823
O -1.480 1.844 1.106
C -1.669 2.607 -0.066
H 0.086 -2.984 -2.547
H 1.723 -2.140 -2.455
H 2.959 -0.986 -0.756
H 2.478 0.090 -2.059
H 2.827 0.750 -0.457
H 0.999 1.320 0.783
H -0.577 -1.753 3.433
H 0.529 -1.470 1.977
H -0.845 -1.466 -0.932
H -2.085 -0.006 2.656
H -1.696 0.096 0.065
H -2.027 3.584 0.244
H -0.738 2.724 -0.627
H -2.413 2.141 -0.721

Changing bonds at start, saddle and product (Å; atoms numbered as listed): C5–C6 1.56, 3.00, 2.92; C7–H19 1.09, 1.14, 3.28; C2–H19 3.25, 1.96, 1.08


CC1C=C(N)CCN1 → C=C/C=C(/N)CCN

Start (Å)
C -0.721 -0.064 -2.422
C 0.113 0.303 -1.205
C -0.757 0.760 -0.070
C -0.604 0.333 1.190
N -1.505 0.626 2.223
C 0.517 -0.582 1.578
C 1.566 -0.628 0.480
N 0.892 -0.860 -0.788
H -1.404 -0.873 -2.169
H -0.083 -0.390 -3.244
H -1.298 0.795 -2.763
H 0.779 1.137 -1.486
H -1.559 1.447 -0.315
H -1.057 0.791 3.111
H -2.147 1.370 2.003
H 0.119 -1.581 1.764
H 0.967 -0.232 2.512
H 2.268 -1.440 0.661
H 2.131 0.316 0.484
H 1.568 -1.079 -1.508

Saddle point (Å), 299 kJ/mol above the start
C -0.835 -0.322 -2.265
C 0.103 0.430 -1.359
C -0.553 1.061 -0.176
C -0.579 0.549 1.060
N -1.425 1.015 2.079
C 0.231 -0.656 1.438
C 1.434 -0.802 0.527
N 0.981 -0.760 -0.875
H 0.136 -1.397 -1.313
H -0.611 -0.198 -3.324
H -1.884 -0.111 -2.066
H 0.783 1.133 -1.848
H -1.153 1.934 -0.404
H -0.970 1.096 2.976
H -1.898 1.873 1.844
H -0.393 -1.551 1.397
H 0.579 -0.560 2.469
H 1.952 -1.744 0.695
H 2.133 0.017 0.697
H 1.758 -0.858 -1.522

Product (Å), 60 kJ/mol from the start
C -1.708 1.593 -2.509
C -1.181 0.788 -1.575
C -1.191 1.080 -0.158
C -0.657 0.300 0.803
N -0.769 0.626 2.158
C 0.068 -0.989 0.543
C 1.566 -0.774 0.349
N 2.233 -2.063 0.192
H 2.189 -2.586 1.058
H -1.674 1.335 -3.556
H -2.186 2.526 -2.238
H -0.709 -0.133 -1.898
H -1.674 2.005 0.141
H -0.003 0.304 2.727
H -0.985 1.592 2.339
H -0.327 -1.495 -0.334
H -0.095 -1.657 1.393
H 1.960 -0.172 1.178
H 1.723 -0.196 -0.563
H 3.213 -1.932 -0.018

Changing bonds at start, saddle and product (Å; atoms numbered as listed): C1–H9 1.09, 1.73, 6.74; C2–N8 1.46, 1.56, 4.79; N8–H9 2.68, 1.15, 1.01


C/C=C1/C[C@H]2N[C@@H]1S2 → C/C=C1\C=[NH+]C([S-])C1 (ring opening)

Start (Å)
C -1.786 1.882 -0.113
C -1.237 0.634 -0.731
C -0.204 -0.071 -0.281
C 0.395 -1.352 -0.841
C 1.458 -1.579 0.237
N 1.999 -0.204 0.384
C 0.665 0.177 0.918
S 0.507 -1.455 1.839
H -2.796 1.714 0.264
H -1.847 2.685 -0.848
H -1.173 2.231 0.715
H -1.744 0.271 -1.618
H -0.318 -2.168 -0.910
H 0.872 -1.189 -1.808
H 2.163 -2.393 0.119
H 2.640 -0.217 1.173
H 0.581 1.099 1.478

Saddle point (Å), 54 kJ/mol above the start
C -1.801 1.891 -0.127
C -1.286 0.606 -0.686
C -0.174 -0.037 -0.293
C 0.408 -1.330 -0.820
C 1.422 -1.610 0.290
N 1.965 -0.246 0.516
C 0.778 0.395 0.701
S 0.526 -1.879 1.854
H -2.811 1.758 0.259
H -1.855 2.656 -0.904
H -1.181 2.271 0.680
H -1.881 0.141 -1.465
H -0.327 -2.125 -0.906
H 0.907 -1.174 -1.779
H 2.182 -2.351 0.059
H 2.581 -0.210 1.319
H 0.721 1.305 1.281

Product (Å), -2 kJ/mol from the start
C -1.619 2.077 -0.459
C -1.228 0.673 -0.774
C -0.161 0.014 -0.295
C 0.283 -1.394 -0.632
C 1.327 -1.747 0.448
N 1.646 -0.389 0.985
C 0.773 0.518 0.680
S 0.782 -2.633 1.883
H -2.611 2.101 -0.005
H -1.675 2.669 -1.373
H -0.924 2.567 0.218
H -1.876 0.134 -1.456
H -0.538 -2.104 -0.603
H 0.735 -1.407 -1.626
H 2.243 -2.151 0.016
H 2.276 -0.329 1.775
H 0.741 1.465 1.197

Bond lengths, start to saddle to product (Å; atoms in order): C7–S8 1.88, 2.56, 3.37